Isomers, calculated energies in eV (gas phase, no zero-point energy; best shapes found; machine-learned potential, ±0.03 eV)

C=NC1=COCCC1=C < C=CC(=C)C(C=O)N=C < C=C1CCOC2CN=C12 < C#[N+][C-]1COCCC1=C < C#CCCOC=C=NC < C=NC1=C2CCOC1C2
0.00, 0.40, 0.63, 1.38, 2.26, 2.42